Calculated reactions, lowest barriers found (gas phase, no zero-point energy; relative to separate molecules; closed-shell steps only; from a machine-learned potential, ±0.7 kcal/mol)

{
  "reactant": "C#CC1NN1.NC([SiH3])CO",
  "reactions_kcal_mol": [
    {
      "product": "C=C([SiH2]C(N)CO)C1NN1",
      "reaction_energy": -46.3,
      "barrier": 54.0,
      "type": "addition"
    },
    {
      "product": "C=C(OCC(N)[SiH3])C1NN1",
      "reaction_energy": -31.5,
      "barrier": 56.2,
      "type": "addition"
    }
  ]
}